Calculated reaction path (gas phase, no zero-point energy; ±0.6 kcal/mol)

CO/N=C1\N[C@@H]1[C@H](F)N(C)O → CN(O)C(F)/C=[NH+]/C#N.C[O-] (loss of methoxide)

Reactant (Å):
C -1.230 -3.781 -1.893
O -1.281 -2.390 -1.620
N -0.653 -2.178 -0.377
C -0.764 -0.965 -0.048
N -1.264 0.281 -0.384
C -0.357 0.116 0.813
C 1.055 0.638 0.713
F 1.625 0.528 1.992
N 1.072 1.981 0.250
C 0.373 2.939 1.095
O 2.421 2.387 0.100
H -0.198 -4.131 -1.915
H -1.792 -4.341 -1.148
H -1.685 -3.903 -2.871
H -0.805 0.726 -1.174
H -0.844 0.295 1.763
H 1.679 0.047 0.047
H 0.454 3.913 0.625
H 0.789 2.983 2.106
H -0.677 2.658 1.146
H 2.818 2.316 0.981

Transition state (Å), 49 kcal/mol above it:
C -1.144 -3.879 -2.430
O -1.275 -2.503 -2.301
N -0.718 -2.274 -0.317
C -0.925 -1.121 -0.151
N -1.223 0.191 -0.099
C -0.425 0.244 1.090
C 0.983 0.717 0.984
F 1.554 0.676 2.259
N 1.023 2.028 0.424
C 0.443 3.070 1.260
O 2.370 2.362 0.134
H -0.121 -4.220 -2.261
H -1.833 -4.427 -1.784
H -1.411 -4.091 -3.473
H -0.907 0.754 -0.882
H -0.932 0.152 2.036
H 1.590 0.076 0.345
H 0.487 4.004 0.710
H 0.970 3.176 2.211
H -0.598 2.818 1.458
H 2.832 2.368 0.985

Product (Å), at 21 kcal/mol:
C -1.303 -1.582 -2.927
O -1.196 -0.382 -2.272
N -2.080 -2.915 0.386
C -1.317 -2.039 0.414
N -0.432 -1.042 0.412
C 0.231 -0.626 1.556
C 1.396 0.266 1.331
F 1.789 0.785 2.575
N 1.076 1.290 0.395
C 0.116 2.279 0.867
O 2.268 1.950 0.005
H -0.460 -2.246 -2.712
H -2.191 -2.069 -2.488
H -1.472 -1.464 -3.998
H -0.389 -0.481 -0.434
H 0.208 -1.281 2.411
H 2.274 -0.252 0.940
H -0.103 2.950 0.043
H 0.501 2.847 1.717
H -0.793 1.765 1.170
H 2.615 2.366 0.807

Bond lengths, start to saddle to product (Å; atoms in order): O2-N3 1.41, 2.07, 3.78; C4-C6 1.44, 1.91, 2.39


FCC(Cl)C#CBr → FCC=C=C(Cl)Br ([1,3] shift of a group)

Reactant (Å):
F 1.656 1.872 -0.325
C 1.014 0.666 -0.483
C -0.158 0.582 0.476
Cl -1.367 1.840 0.076
C -0.758 -0.741 0.413
C -1.222 -1.849 0.315
Br -1.934 -3.484 0.182
H 1.720 -0.132 -0.257
H 0.668 0.584 -1.512
H 0.183 0.804 1.485

Transition state (Å), 57 kcal/mol above it:
F 1.199 2.087 -0.398
C 1.136 0.718 -0.455
C 0.257 0.188 0.622
Cl -1.885 0.751 -0.111
C -0.090 -1.161 0.645
C -1.286 -1.394 0.280
Br -2.646 -2.542 -0.027
H 2.139 0.315 -0.293
H 0.771 0.406 -1.432
H 0.207 0.774 1.535

Product (Å), at -3 kcal/mol:
F 2.075 1.666 -0.226
C 1.517 0.404 -0.337
C 0.436 0.243 0.685
Cl -3.252 0.513 -0.346
C -0.775 -0.142 0.374
C -1.963 -0.555 0.042
Br -2.374 -2.395 -0.032
H 2.315 -0.319 -0.164
H 1.125 0.287 -1.344
H 0.695 0.440 1.719

Changing bonds at start, saddle and product (Å; atoms numbered as listed): C3-Cl4 1.79, 2.33, 3.84; Cl4-C6 3.70, 2.26, 1.72


N=CNNC(N)ON → N=CNNC=N.NO

Reactant (Å):
N -0.485 2.649 1.474
C -0.906 1.473 1.732
N -0.461 0.351 1.085
N 0.428 0.554 0.017
C 0.999 -0.659 -0.466
N 2.228 -0.376 -1.138
O 0.181 -1.365 -1.429
N -1.009 -1.836 -0.773
H -0.913 3.307 2.115
H -1.648 1.223 2.493
H -1.154 -0.368 0.920
H -0.008 1.084 -0.731
H 1.141 -1.320 0.390
H 2.360 -1.002 -1.919
H 2.247 0.579 -1.464
H -1.736 -1.652 -1.455
H -0.903 -2.846 -0.747

Transition state (Å), 39 kcal/mol above it:
N -0.301 2.282 1.774
C -0.827 1.124 1.796
N -0.288 0.053 1.107
N 0.700 0.441 0.204
C 1.615 -0.429 -0.105
N 2.193 -0.385 -1.298
O -0.288 -1.103 -1.731
N -1.514 -1.161 -0.983
H -0.832 2.917 2.359
H -1.725 0.839 2.341
H -0.983 -0.510 0.517
H 0.416 1.099 -0.513
H 1.893 -1.144 0.655
H 2.863 -1.109 -1.486
H 1.465 -0.275 -2.012
H -2.233 -0.703 -1.542
H -1.793 -2.141 -0.979

Product (Å), at 0 kcal/mol:
N -0.303 2.351 2.023
C -0.833 1.198 1.960
N -0.311 0.165 1.205
N 0.698 0.480 0.307
C 1.626 -0.500 0.111
N 2.134 -0.699 -1.045
O -0.260 -0.670 -2.587
N -1.174 -1.116 -1.573
H -0.825 2.929 2.671
H -1.724 0.879 2.499
H -0.993 -0.471 0.808
H 0.398 0.959 -0.533
H 1.879 -1.041 1.020
H 2.873 -1.391 -1.001
H 0.612 -0.688 -2.149
H -1.993 -0.543 -1.745
H -1.444 -2.050 -1.866

Changing bonds at start, saddle and product (Å; atoms numbered as listed): C5-O7 1.45, 2.59, 3.30; N6-H15 1.01, 1.03, 1.88; O7-H15 2.84, 1.96, 0.98